Easiest reactions found, calculated (electronic energies, gas phase; relative to separate molecules; products apart, ions in contact; from a machine-learned potential)

{
  "reactant": "C=C(O)C(C)=N.O=NCC1CC1",
  "reactions_kcal_mol": [
    {
      "product": "C=C(O)C(C)(N)O/N=C/C1CC1",
      "reaction_energy": -28,
      "barrier": 29,
      "error": 1,
      "type": "addition"
    }
  ]
}

{
  "reactant": "C/C=C(\\F)CC(C)N",
  "reactions_kcal_mol": [
    {
      "product": "C=C(F)CC.CC=N",
      "reaction_energy": 20,
      "barrier": 54,
      "error": 1
    },
    {
      "product": "C=C(F)CC.C=CN",
      "reaction_energy": 23,
      "barrier": 63,
      "error": 1
    },
    {
      "product": "C/C=C(F)/C=C/C.N",
      "reaction_energy": 12,
      "barrier": 64,
      "error": 1,
      "type": "loss of ammonia"
    },
    {
      "product": "C=CC/C(F)=C/C.N",
      "reaction_energy": 18,
      "barrier": 76,
      "error": 1,
      "type": "loss of ammonia"
    },
    {
      "product": "CC[C@]1(F)C[C@@]1(C)N",
      "reaction_energy": 10,
      "barrier": 83,
      "error": 2
    },
    {
      "product": "C/C=C(/C)F.CC=N",
      "reaction_energy": 18,
      "barrier": 104,
      "error": 1
    }
  ]
}

{
  "reactant": "CNC(=O)C1C=C1",
  "reactions_kcal_mol": [
    {
      "product": "C/N=C(/O)C1C=C1",
      "reaction_energy": 15,
      "barrier": 48,
      "error": 1,
      "type": "[1,3] hydrogen shift"
    },
    {
      "product": "CNC(O)=C1C=C1",
      "reaction_energy": 39,
      "barrier": 71,
      "error": 1,
      "type": "[1,3] hydrogen shift"
    },
    {
      "product": "COC(=N)C1C=C1",
      "reaction_energy": 16,
      "barrier": 74,
      "error": 1,
      "type": "[1,3] shift of a group"
    },
    {
      "product": "C1=CC1.CN=C=O",
      "reaction_energy": 22,
      "barrier": 83,
      "error": 1
    }
  ]
}

{
  "reactant": "COCO[N+](=O)/C=C/C(C)C",
  "reactions_kcal_mol": [
    {
      "product": "COCO/[N+](O)=C/[C@H]1C[C@H]1C",
      "reaction_energy": 1,
      "barrier": 34,
      "error": 1
    },
    {
      "product": "COCO/C=C/C(C)C.N#[O+]",
      "reaction_energy": 4,
      "barrier": 61,
      "error": 1
    },
    {
      "product": "COCO[N+](O)=C=CC(C)C",
      "reaction_energy": 21,
      "barrier": 79,
      "error": 1,
      "type": "[1,3] hydrogen shift"
    }
  ]
}

{
  "reactant": "N/C(=C/SC=S)N=O",
  "reactions_kcal_mol": [
    {
      "product": "NC1=C[S+]2SC2N1[O-]",
      "reaction_energy": 2,
      "barrier": 17,
      "error": 2
    },
    {
      "product": "NC1=NOC([S-])[S+]=C1",
      "reaction_energy": 23,
      "barrier": 23,
      "error": 2,
      "type": "ring closure (ring of 6)"
    },
    {
      "product": "NC1=NOC(=S)SC1",
      "reaction_energy": -27,
      "barrier": 44,
      "error": 2
    },
    {
      "product": "NC1=CSN1OC=S",
      "reaction_energy": 22,
      "barrier": 56,
      "error": 1
    }
  ]
}

{
  "reactant": "CCCC(Cl)CC(C)=O",
  "reactions_kcal_mol": [
    {
      "product": "CC/C=C/CC(C)=O.Cl",
      "reaction_energy": 20,
      "barrier": 53,
      "error": 1,
      "type": "loss of hydrogen chloride"
    },
    {
      "product": "CCCC(Cl)/C=C(/C)O",
      "reaction_energy": 10,
      "barrier": 70,
      "error": 1,
      "type": "[1,3] hydrogen shift"
    },
    {
      "product": "C=C(O)CC(Cl)CCC",
      "reaction_energy": 11,
      "barrier": 71,
      "error": 1,
      "type": "[1,3] hydrogen shift"
    },
    {
      "product": "CCC(CCl)CC(C)=O",
      "reaction_energy": 1,
      "barrier": 72,
      "error": 1
    },
    {
      "product": "CC[C@H]1[C@@H](Cl)C[C@]1(C)O",
      "reaction_energy": 16,
      "barrier": 91,
      "error": 1
    },
    {
      "product": "C=C=O.CCCC(C)Cl",
      "reaction_energy": 27,
      "barrier": 94,
      "error": 1,
      "type": "loss of ketene"
    }
  ]
}